[R]C(=C)COC=CC=O ([3,3] sigmatropic shift): computed barriers for 5 substituents R (gas phase, electronic energies; lowest routes found; machine-learned potential)

R = 4-pyridyl: C=C(CO/C=C/C=O)c1ccncc1 → C=C(CC(C=O)C=O)c1ccncc1

barrier, eV
C=CCO/C=C\C=O → C=CCC(C=O)C=O: 1.31 ± 0.01
C=C(CO/C=C/C=O)OC(C)=O → C=C(CC(C=O)C=O)OC(C)=O: 1.44 ± 0.02
C=C(CO/C=C/C=O)C(C)(C)C → C=C(CC(C=O)C=O)C(C)(C)C: 1.50 ± 0.02
C=C(CO/C=C/C=O)c1ccncc1 → C=C(CC(C=O)C=O)c1ccncc1: 1.55 ± 0.04
C=C(CO)CO/C=C/C=O → C=C(CO)CC(C=O)C=O: 1.60 ± 0.02